Substituent effects on [R]c1cccs1, computed (electronic energies, gas phase; closed-shell steps only; lowest routes found; from a machine-learned potential, ±0.6 kcal/mol)

R = cyclobutyl: c1csc(C2CCC2)c1 → C=C=CC(=S)C1CCC1

R,barrier / kcal/mol,reaction energy / kcal/mol
methylsulfinyl,106,44
amino,93,28
trifluoromethoxy,99,38
allyl,108,45
carboxy,114,53
cyclobutyl,107,45
2-thienyl,105,45
formyl,114,50
difluoromethyl,107,47
fluoro,97,34
methyl,107,44